Isomers, calculated energies in kcal/mol (gas phase, electronic energies; best shapes found; ±0.6 kcal/mol)

OC1(F)OCC(Cl)=C1S  0.0
O=C(F)/C(S)=C(/Cl)CO  3.0
OC1(Cl)COC(F)=C1S  11.5

O=CNOC=C=CCBr  0.0
O=CNOCC#CCBr  0.9
OC1NOC=C=C1CBr  19.4